Isomers by computed energy, kJ/mol (electronic energies, gas phase; best shapes found; ±3 kJ/mol)

| isomer | energy |
|---|---|
| CN1CC(=N)SC1=S | 0 |
| CN(C=C=N)C(=S)S | 155 |
| C/[N+](=C/C=N)C(=S)[S-] | 161 |
| C[N+]([CH-]C#N)=C(S)S | 201 |
| CN(C(=S)S)C1C=N1 | 204 |

| isomer | energy |
|---|---|
| COC[S+]=C=NCCN | 0 |
| NCC/N=C1\COC[SH+]1 | 39 |
| COCS[C]/N=C\C[NH3+] | 80 |